Partners for O=C(Cl)Cc1ccc(C(F)(F)F)cc1: lowest computed barriers found (electronic energies, gas phase; reactants and products apart; from a machine-learned potential, ±1.1 kcal/mol)

- ammonia → Cl.NC(=O)Cc1ccc(C(F)(F)F)cc1 (barrier 10.0 kcal/mol, reaction energy -10.6 kcal/mol)
- hydrogen fluoride → Cl.O=C(F)Cc1ccc(C(F)(F)F)cc1 (barrier 24.6 kcal/mol, reaction energy -2.7 kcal/mol)
- phosphaethene → O=C(Cl)CC1=C[C@H]2PC[C@@H]1C=C2C(F)(F)F (barrier 18.0 kcal/mol, reaction energy -10.3 kcal/mol)
- phosphine → FC(F)(F)c1ccc(/C=C(/Cl)O[PH4])cc1 (barrier 39.1 kcal/mol, reaction energy 27.9 kcal/mol)
- hydrogen bromide → Cl.O=C(Br)Cc1ccc(C(F)(F)F)cc1 (barrier 21.9 kcal/mol, reaction energy -1.4 kcal/mol)